Isomers by computed energy, kcal/mol (electronic energies, gas phase; best shapes found; ±0.6 kcal/mol)

| isomer | energy |
|---|---|
| O=C1CCSC=C1C=S | 0 |
| O=C1CCSC2SC=C12 | 13 |
| O=C(CC=S)C1=CSC1 | 26 |
| C#CC(=O)CCSC=S | 42 |
| S=CC1=C2CCSC1O2 | 65 |

| isomer | energy |
|---|---|
| CC1(C)CCCC1=N | 0 |
| CC1(C)CCC(=N)C1 | 0 |
| CC1(C)CCC=CN1 | 4 |
| CC1(C)CCC=NC1 | 5 |
| CC1(C)C=NCCC1 | 5 |
| CC1(C)CC=CC1N | 9 |
| CC1(C)CC[C@@H]2N[C@@H]21 | 17 |

| isomer | energy |
|---|---|
| CNC1N=C(C)CCP1 | 0 |
| CN/C(N=C(C)C)=P/C | 4 |
| C=C(C)/N=C(/NC)PC | 6 |

| isomer | energy |
|---|---|
| CC1=CCC=C1N(C)N | 0 |
| CC1=C(N(C)N)CC=C1 | 4 |
| CN1NC2(C)CCC=C12 | 23 |